Retro-[2+2] cycloaddition: 12 computed examples (electronic energies, gas phase; products apart; closed-shell steps only; machine-learned potential)

reaction energy in kJ/mol
CC1(NC(=O)N=N)CON1 → C=O.CC(=N)NC(=O)N=N: -111 ± 3
CC1OC(=O)[SiH2]1 → CC=O.O=C=[SiH2]: 136 ± 2
CO[C@@]1(N=O)O[C@@H](Cl)[C@@H]1SC → CO/C(=C/SC)N=O.O=CCl: 24 ± 3
N=C1CC(N=O)O1 → C=C=N.O=CN=O: 123 ± 9
CC1(SCF)CCO1 → C=C(C)SCF.C=O: 62 ± 2
CC(P)(CN)CC1CNC1 → C=CCC(C)(P)CN.C=N: 55 ± 3
C=C(Cl)[C@@]1(C)SC[C@@H]1C → C=C(Cl)C(C)=S.C=CC: 108 ± 3
CO[SiH]1C(=O)C=C1C → C#CC.CO[SiH]=C=O: 251 ± 2
CC1COC1(C)C → C=CC.CC(C)=O: 11 ± 1
C=C1CC(=O)C1F → C=C=CF.C=C=O: 146 ± 2
C[C@@]1(F)N[C@@H](C[SiH3])[C@@H]1N → C/C(F)=C/N.N=CC[SiH3]: 81 ± 3
N#CCC1=COC1 → C#CCC#N.C=O: 87 ± 2